Computed activation energies (electronic energies, gas phase; relative to separate molecules; ±0.03 eV)

C#[N+][O-].C=C/C=C\F

| product | barrier (eV) | kind |
|---|---|---|
| F/C=C\C1CC=NO1 | 0.52 | [3+2] cycloaddition |
| F/C=C\C1C=NOC1 | 0.60 | [3+2] cycloaddition |
| C=C[C@H]1ON=C[C@H]1F | 0.74 | [3+2] cycloaddition |
| [C-]#[N+]OC(C)/C=C\F | 1.66 | addition |
| C/C=C/C(F)C#[N+][O-] | 2.34 | addition |